Computed activation energies (gas phase, electronic energies; relative to separate molecules; from a machine-learned potential, ±0.4 kcal/mol)

{
  "reactant": "F.N=CC1CC1",
  "reactions_kcal_mol": [
    {
      "product": "NC(F)C1CC1",
      "barrier": 27.9,
      "type": "addition"
    },
    {
      "product": "N=CCCCF",
      "barrier": 68.7
    },
    {
      "product": "C1CC1.N=CF",
      "barrier": 78.0
    }
  ]
}


{
  "reactant": "C#N.C=CC=N",
  "reactions_kcal_mol": [
    {
      "product": "C1=CNC=NC1",
      "barrier": 24.9,
      "type": "[4+2] cycloaddition"
    },
    {
      "product": "N#CC/C=C\\N",
      "barrier": 42.0,
      "type": "addition"
    },
    {
      "product": "N=C=CCC=N",
      "barrier": 48.3,
      "type": "addition"
    },
    {
      "product": "C=C/C=N/C=N",
      "barrier": 49.2,
      "type": "addition"
    },
    {
      "product": "C=C=CNC=N",
      "barrier": 53.4,
      "type": "addition"
    },
    {
      "product": "C=NCC=C=N",
      "barrier": 55.2,
      "type": "addition"
    }
  ]
}